Lowest calculated barriers found (gas phase, electronic energies; products apart; closed-shell steps only)

C=C(C)C(/C=N/S)CC
* CC[C@@H]1[C@@H](N=S)C1(C)C, barrier 45.7 ± 0.6 kcal/mol; ΔE = 17.5 ± 2.1 kcal/mol
* C=C(C)C(/C=[NH+]/[S-])CC, barrier 51.0 ± 0.7 kcal/mol; ΔE = 4.8 ± 0.6 kcal/mol  ([1,2] hydrogen shift)
* C=C.CC(C)=C/C=N/S, barrier 58.2 ± 0.6 kcal/mol; ΔE = 21.1 ± 0.6 kcal/mol  (loss of ethylene)
* C=C1CN(S)CC1CC, barrier 65.2 ± 2.1 kcal/mol; ΔE = -3.3 ± 0.6 kcal/mol
* CCC1=CN(S)CC1C, barrier 66.0 ± 0.6 kcal/mol; ΔE = -8.6 ± 0.6 kcal/mol
* C=C(C)/C(=C\NS)CC, barrier 66.2 ± 0.6 kcal/mol; ΔE = 2.6 ± 0.6 kcal/mol  ([1,3] hydrogen shift)
* C=C=C.CC/C=C\NS, barrier 67.8 ± 0.6 kcal/mol; ΔE = 43.4 ± 0.6 kcal/mol
* CC[C@@]1(/C=N/S)C[C@@H]1C, barrier 73.6 ± 0.6 kcal/mol; ΔE = 4.8 ± 0.6 kcal/mol

CC(F)CC(C)(C)CN
* C/C=C/C(C)(C)CN.F, barrier 57.9 ± 0.6 kcal/mol; ΔE = 14.9 ± 0.6 kcal/mol  (loss of hydrogen fluoride)
* C=CCC(C)(C)CN.F, barrier 58.3 ± 0.6 kcal/mol; ΔE = 17.5 ± 0.6 kcal/mol  (loss of hydrogen fluoride)
* C=N.CC(C)CC(C)F, barrier 104.7 ± 0.6 kcal/mol; ΔE = 23.0 ± 0.6 kcal/mol
* CC(C)=CC(C)F.CN, barrier 107.5 ± 0.6 kcal/mol; ΔE = 25.1 ± 0.6 kcal/mol  (loss of methylamine)

CC(=S)C[C@@H]1S[C@H]1F
* CC1=[S+][C@H](F)[C@@H]([S-])C1, barrier 33.1 ± 0.6 kcal/mol; ΔE = 28.8 ± 2.1 kcal/mol  ([1,5] shift of a group)
* C=C(C)SS/C=C/F, barrier 43.0 ± 0.6 kcal/mol; ΔE = 1.9 ± 0.6 kcal/mol
* CC(=S)/C=C/C(F)S, barrier 56.4 ± 0.6 kcal/mol; ΔE = -1.6 ± 0.6 kcal/mol
* C/C(S)=C\[C@@H]1S[C@H]1F, barrier 58.1 ± 0.6 kcal/mol; ΔE = 2.3 ± 0.6 kcal/mol  ([1,3] hydrogen shift)
* CC(=S)C/C=C(/F)S, barrier 59.3 ± 2.1 kcal/mol; ΔE = 1.7 ± 0.6 kcal/mol
* CC(=S)C/C(S)=C/F, barrier 59.5 ± 2.1 kcal/mol; ΔE = 1.2 ± 0.6 kcal/mol
* C=C(S)C[C@@H]1S[C@H]1F, barrier 60.4 ± 0.6 kcal/mol; ΔE = 4.5 ± 0.6 kcal/mol  ([1,3] hydrogen shift)
* CC(=S)CC(F)C=S, barrier 63.8 ± 0.6 kcal/mol; ΔE = 1.9 ± 0.6 kcal/mol